Isomers, calculated energies in kcal/mol (electronic energies, gas phase; best shapes found; ±0.5 kcal/mol)

O=C1CCC(=S)O1  0.0
O=C1CC=C(S)O1  10.6
O=C=CCC(=O)S  22.7
O=C/C=C\C(=O)S  23.1
Oc1ccc(S)o1  23.4